Computed barriers and reaction energies (gas phase, no zero-point energy; from a machine-learned potential, ±0.6 kcal/mol)

reactant: CC1=N[CH2:1][NH:2]C(C)=C1F
product: CC(/C(F)=C(/C)N=[CH2:1])=[NH:2]
bonds: broken C1-N2
barrier: 27.6 kcal/mol
reaction energy: 20.3 kcal/mol

reactant: CC1=N[CH2:1]N[C:2](C)=C1F
product: CC1=C(F)[CH:2](C)N[CH:1]=N1
bonds: broken C1-H3; formed C2-H3
barrier: 53.7 kcal/mol
reaction energy: -3.9 kcal/mol

reactant: CC1=C(F)C([CH3:1])=[N:2]CN1
product: CC1=C(F)C(=[CH2:1])[NH:2]CN1
bonds: broken C1-H3; formed N2-H3
barrier: 66.2 kcal/mol
reaction energy: 6.4 kcal/mol

reactant: CC1=[N:1]C[NH:2][C:3](C)=C1F
product: CC1=C(F)[CH:3](C)[N:2]2C[N:1]12
bonds: broken N2-H4; formed N1-N2, C3-H4
barrier: 70.6 kcal/mol
reaction energy: 44.4 kcal/mol